Ring closure (ring of 4), calculated (electronic energies, gas phase; from a machine-learned potential)

barrier in eV
C=C(CC)/C(Br)=C/C | CCC1=C(Br)C(C)C1 | 1.74 ± 0.02
CC(=O)/C(S)=C\F | CC1=C(S)C(F)O1 | 2.20 ± 0.02
C=C1OC=C(C)C1=S | CC1=COC2=C1SC2 | 1.92 ± 0.03
C=C(C)/C(=C\N)CC(=O)Cl | CC1=C(CC(=O)Cl)C(N)C1 | 2.28 ± 0.03
CCCC(=C=NN)C=C=O | CCCC1=CC(=O)/C1=N\N | 0.90 ± 0.03
C=NC1=C=CCC(O)O1 | OC1CC=C2CN=C2O1 | 0.47 ± 0.03
C=C(C)/N=C/CF | CC1=NC(CF)C1 | 1.60 ± 0.02
C=CC(=C)O/N=C(/C)CCl | C/C(CCl)=N/OC1=CCC1 | 1.97 ± 0.03
C=CC=C=C(C)C=C | C=C/C=C1/CC=C1C | 1.65 ± 0.01
C=[O+]Cc1ccccc1 | C1=CC2(C=C[CH+]1)COC2 | 1.14 ± 0.02
C/N=N/C(F)=S | CN1N=C(F)S1 | 1.24 ± 0.09
C=C(Br)C(C)=C=CCC(C)S | CC1=C(Br)C/C1=C/CC(C)S | 1.56 ± 0.03